Loss of acetaldehyde, calculated (gas phase, no zero-point energy; products apart; closed-shell steps only; machine-learned potential, ±0.6 kcal/mol)

(reaction energy; kcal/mol)
CC(C)SC(=S)C(C)O | CC(C)SC=S.CC=O | +21.8
C[C@H](O)N(C)[C@H]1CO1 | CC=O.CNC1CO1 | +14.2
C=C[C@H](CF)[C@H](C)O | C/C=C/CF.CC=O | +13.0
CC(=O)N1CCC1(F)Cl | CC=O.FC1(Cl)CC=N1 | +42.5
C/C(CC(C)O)=N\S | CC(C)=NS.CC=O | +16.1
C=COCCC(=C)N | C=CC(=C)N.CC=O | +4.5